[1,3] shift of a group, calculated (gas phase, no zero-point energy; closed-shell steps only; from a machine-learned potential)

(barrier, reaction energy; kJ/mol)
ClC#CC1(Cl)CC1 | ClC(Cl)=C=C1CC1 | 264 ± 2 | 21 ± 2
N=CSC(=O)O | N=COC(O)=S | 177 ± 2 | 68 ± 2
N=CSC(=O)O | O=C(O)NC=S | 137 ± 2 | -51 ± 2
C=NC(F)(CS)OC | COC/N=C(/F)CS | 269 ± 2 | 15 ± 2
NOCOCC#CCO | C=C=C(O)COCON | 284 ± 3 | -19 ± 3
NC1=C2CC(NO)N(C1)O2 | N[C@]12CN1[C@@H](NO)CC2=O | 39 ± 3 | -298 ± 3
C#COC(C)CNC | CNCC(C)C=C=O | 254 ± 9 | -154 ± 2
N[C@H]1C[C@@H]1C1=NOCC1 | NC1CC=C2CCON21 | 178 ± 9 | -29 ± 3
C=C1CCC(N)(O)N1O | NC1(O)CCC(CO)=N1 | 212 ± 3 | -155 ± 3
O=C1CC=C1C(Cl)=C=S | O=C1CC=C=C(Cl)C1=S | 271 ± 3 | 62 ± 3